Isomers by computed energy, kJ/mol (electronic energies, gas phase; best shapes found; ±3 kJ/mol)

NC[SiH2]OCOC(=O)O < NOC(=O)C[SiH2]OCO < NOC1(O)C[SiH2]OCO1 < C=C(ON)OCO[SiH2]O < NO/C(O)=C/[SiH2]OCO < NO/C(O)=C\[SiH2]OCO
0, 138, 166, 171, 236, 244